Calculated reactions and barriers (gas phase, electronic energies; reactants and products apart; closed-shell steps only; machine-learned potential)

reactant: C=[C:1]=C(P(F)C(Cl)CC)[NH:2]C
product: C=[CH:1]/C(P(F)C(Cl)CC)=[N:2]/C
bonds: broken N2–H3; formed C1–H3
barrier: 232 ± 3 kJ/mol
reaction energy: -43 ± 3 kJ/mol

reactant: C=C=C(NC)P(F)[CH:1]([Cl:2])[CH2:3]C
product: C=C=C(NC)P(F)/[CH:1]=[CH:3]/C.[ClH:2]
bonds: broken C1–Cl2, C3–H4; formed Cl2–H4
barrier: 258 ± 3 kJ/mol
reaction energy: 87 ± 3 kJ/mol

reactant: C=C=[C:1](P(F)C(Cl)CC)[NH:2][CH3:3]
product: C=C=[CH:1]P(F)C(Cl)CC.[NH:2]=[CH2:3]
bonds: broken C1–N2, C3–H4; formed C1–H4
barrier: 345 ± 9 kJ/mol
reaction energy: 82 ± 3 kJ/mol

reactant: F[C@]12C[C@H]1[C:1]2=[S:2].O/[C:4](S)=C/[OH:3]
product: O[C@@:4](S)(C=[O:3])[C@:1]1([SH:2])[C@@H]2C[C@@]21F
bonds: broken O3–H5; formed C1–C4, S2–H5
barrier: 92 ± 3 kJ/mol
reaction energy: -95 ± 3 kJ/mol